Loss of ammonia: 12 computed examples (gas phase, electronic energies; products apart; closed-shell steps only; ±0.6 kcal/mol)

(barrier, reaction energy; kcal/mol)
NC(O)(S)OCS>>N.O=C(S)OCS  36  -7
CC(C)=C(C)CN>>C=C(C)C(=C)C.N  56  9
CCC(/C=N/N)(ON)C(=O)Br>>CCC(C#N)(ON)C(=O)Br.N  60  -15
CC[C@@](N)(CBr)[C@](N)(O)CN>>CCC(N)(CBr)/C(O)=C/N.N  65  14
C[C@@H]1N(N)C[C@]1(O)F>>C[C@@H]1N=C[C@]1(O)F.N  66  -5
C/C=C1\C[C@@H](C)C[C@H]1N>>C/C=C1/C=CC(C)C1.N  71  11
CC[C@@H](NN)[C@H](C)Cl>>CCC(=N)C(C)Cl.N  71  -13
NCCOCCN>>C=COCCN.N  73  11
C/C=C(\NN)C(C)(N)CC>>C=C/C(NN)=C(/C)CC.N  75  13
CO[C@@H](C(C)=C=N)[C@H](C)N>>C/C=C(/OC)C(C)=C=N.N  75  13
C[C@@H]([SiH3])[C@@H](N)CN>>C=C(N)C(C)[SiH3].N  76  7
CPNCC(C)CN>>C=C(C)CNPC.N  76  14